Calculated relative energies of isomers, eV (gas phase, electronic energies; best shapes found; from a machine-learned potential, ±0.03 eV)

CCC1=C(Br)C(=C=S)C1=O < CCC(=C=O)C(Br)=C=C=S < C/C=C(\C=O)C(Br)=C=C=S
0.00, 0.11, 0.32

C=C1CC(S)=NC(=S)P1C < CP1C[C@@]12C[C@@]2(S)N=C=S < CPCC1=CC1(S)N=C=S
0.00, 0.99, 1.72

C#C/N=C/C(C)(F)CC < C=C=N[C@@H]1C[C@]1(F)CC < CCC(C)(F)/C=[N+]1[C-]=C/1
0.00, 0.01, 2.10

C=C/C(P)=N\CCN=N < C=N/C(P)=C/CCN=N < C=CC(P)(N=C)NN=C
0.00, 0.03, 0.20